Computed reactions, easiest found (gas phase, no zero-point energy; products apart; closed-shell steps only; ±0.8 kcal/mol)

product, barrier, reaction energy (kcal/mol)

From CCC#C[C@H](Cl)[C@@H](OC)ON
CC=C=C=CC(OC)ON.Cl	59.7	+24.5  (loss of hydrogen chloride)
CCC#C/C=C(/OC)ON.Cl	61.8	+13.2  (loss of hydrogen chloride)
CCC#C/C(Cl)=C\ON.CO	67.7	+19.8  (loss of methanol)
CCC#CC(Cl)C(=O)OC.N	73.8	-46.6  (loss of ammonia)